Calculated barriers (gas phase, no zero-point energy; ±0.5 kcal/mol)

{
  "reactant": "N[C@@H]1C[C@@H](O)CN1",
  "reactions_kcal_mol": [
    {
      "product": "N=CCC(O)CN",
      "barrier": 54.9
    },
    {
      "product": "N.OC1CC=NC1",
      "barrier": 57.2,
      "type": "loss of ammonia"
    },
    {
      "product": "N.OC1C=CNC1",
      "barrier": 68.4,
      "type": "loss of ammonia"
    },
    {
      "product": "NC1C=CCN1.O",
      "barrier": 69.6,
      "type": "loss of water"
    },
    {
      "product": "NC1CC=CN1.O",
      "barrier": 71.8,
      "type": "loss of water"
    },
    {
      "product": "CC(N)NCC=O",
      "barrier": 85.5
    },
    {
      "product": "CNC(N)CC=O",
      "barrier": 86.9
    }
  ]
}